[R]C#C with fluoride (addition): calculated barriers against R (gas phase, electronic energies; relative to the pair in contact; lowest routes found)

R = 2-thienyl: C#Cc1cccs1.[F-] → [CH-]=C(F)c1cccs1

barrier, reaction energy (kcal/mol)
- chloromethyl  10.2 ± 0.4  9.2 ± 0.3
- 4-pyridyl  10.5 ± 0.6  2.6 ± 0.6
- 4-cyanophenyl  10.8 ± 0.8  2.7 ± 0.8
- 2-thienyl  11.3 ± 0.6  7.1 ± 0.6
- vinyl  12.8 ± 0.4  5.2 ± 0.3